Calculated reaction path (gas phase, no zero-point energy; ±0.9 kcal/mol)

CC(=O)/C=C/N(C)COC(F)(F)F → CC(O)=C=CN(C)COC(F)(F)F ([1,3] hydrogen shift)

Start (Å)
C 0.417 1.618 1.051
C -0.185 0.795 0.173
N -0.909 -0.333 0.488
C -0.905 -0.799 1.862
C -1.094 -1.295 -0.521
C 1.122 2.838 0.643
C 1.177 3.212 -0.822
O 1.656 3.544 1.481
O 0.111 -2.114 -0.621
C -0.002 -3.184 -1.414
F -0.932 -4.047 -0.981
F -0.346 -2.856 -2.667
F 1.158 -3.811 -1.451
H 0.419 1.422 2.113
H -0.151 1.005 -0.888
H -1.546 -1.674 1.936
H -1.296 -0.020 2.513
H 0.101 -1.066 2.192
H -1.253 -0.809 -1.482
H -1.927 -1.949 -0.277
H 0.175 3.407 -1.204
H 1.614 2.409 -1.415
H 1.781 4.107 -0.924

Saddle point (Å), 64.6 kcal/mol above the start
C 0.307 1.597 1.010
C -0.194 0.706 0.119
N -0.825 -0.458 0.457
C -0.842 -0.872 1.850
C -1.045 -1.434 -0.530
C 0.900 2.799 0.566
C 1.082 3.402 -0.781
O 1.316 3.421 1.612
O 0.146 -2.272 -0.632
C 0.016 -3.337 -1.427
F -0.930 -4.185 -1.001
F -0.318 -3.001 -2.682
F 1.166 -3.985 -1.463
H 0.850 2.448 2.162
H -0.145 0.865 -0.959
H -1.550 -1.688 1.963
H -1.143 -0.029 2.464
H 0.146 -1.200 2.174
H -1.213 -0.964 -1.496
H -1.882 -2.073 -0.259
H 0.124 3.787 -1.130
H 1.418 2.650 -1.494
H 1.796 4.219 -0.742

Product (Å), 28.4 kcal/mol from the start
C 0.406 1.584 -0.098
C 0.143 0.544 -0.857
N -0.803 -0.449 -0.564
C -1.401 -0.397 0.756
C -0.535 -1.725 -1.079
C 0.657 2.659 0.610
C -0.090 3.948 0.528
O 1.659 2.725 1.549
O 0.545 -2.353 -0.305
C 0.696 -3.661 -0.504
F -0.387 -4.367 -0.141
F 0.925 -3.965 -1.790
F 1.720 -4.090 0.212
H 2.114 1.878 1.557
H 0.646 0.399 -1.807
H -2.163 -1.171 0.827
H -1.865 0.576 0.898
H -0.660 -0.546 1.546
H -0.200 -1.657 -2.111
H -1.414 -2.360 -0.994
H -0.534 4.179 1.496
H -0.871 3.889 -0.223
H 0.596 4.756 0.277

Bond lengths, start to saddle to product (Å; atoms in order): C1–H14 1.08, 1.53, 2.40; O8–H14 2.54, 1.21, 0.96